Isomers, calculated energies in kcal/mol (gas phase, electronic energies; best shapes found; from a machine-learned potential)

isomer,energy
FC1CSSN1,0.0
F/C(CS)=N/S,13.4 ± 2.0
F/C=N\SCS,14.2 ± 2.0
FC1CS[SH]=N1,28.8 ± 2.0
FC(CS)N=S,33.6 ± 2.0

isomer,energy
C/C(=C\CON)C(C)C,0.0
C[C@@H]1[C@@H](CON)C[C@H]1C,1.5 ± 0.6
C[C@@H]1[C@@H](C[NH2+][O-])C[C@H]1C,16.2 ± 0.6

isomer,energy
C=CC#C/C=C\C(C)=N,0.0
C=C=C=C(C=C)C(C)=N,9.4 ± 0.6
C=C=C=C=C/C=C(/C)N,15.8 ± 0.7
C=C=C=C=C/C=C(\C)N,18.3 ± 0.7
C=C=C=C1C=CC1(C)N,23.4 ± 0.6
CC#CC1=C[C@@H]2C[C@]12N,31.1 ± 0.6

isomer,energy
OC1CO/C=N\C/C=N\1,0.0
C1=NC2COCN(C1)O2,21.6 ± 0.6
C=CNC1COC=NO1,26.3 ± 0.6
C=C/N=C/COCN=O,58.0 ± 0.6

isomer,energy
O=C=CC1OCO[SiH2]1,0.0
O=C1C=C([SiH3])OCO1,6.0 ± 0.6
O=C1OCO[C@@H]2[SiH2][C@H]12,23.9 ± 0.6
O=CO[C@@H]1[SiH2][C@@H]1C=O,28.6 ± 0.6
OC1=C2[SiH2]C2OCO1,49.4 ± 0.6

isomer,energy
CCC1=CC(F)N=C1,0.0
FC1CC2(C=N1)CC2,6.0 ± 0.6
N=C(F)CC1=CCC1,13.7 ± 0.6
F[C@@H]1C=C2CC[C@@H]2N1,19.4 ± 0.6